Calculated relative energies of isomers, kJ/mol (electronic energies, gas phase; best shapes found; from a machine-learned potential, ±3 kJ/mol)

| isomer | energy |
|---|---|
| CC(=O)/C(=C\N)C(C)C | 0 |
| C/C(O)=C(/C=N)C(C)C | 25 |
| CC(=O)C(C=N)C(C)C | 33 |